Lowest calculated barriers found (gas phase, electronic energies; products apart; machine-learned potential)

product, barrier, reaction energy (kcal/mol)

# CC#CCC(O)(CO)N(C)S
CC#CCC(=O)CO.CNS	37.9 ± 0.8	8.6 ± 0.8
C/C=C1\CC(O)(N(C)S)CO1	63.6 ± 0.8	-25.0 ± 0.8
CC#CC.CN(S)C(=O)CO	83.2 ± 0.8	-4.2 ± 0.8

# CCC/C(Cl)=C\C=O
CC/C=C(Cl)\C=C/O	31.9 ± 0.6	6.6 ± 0.6
C=C.C=C(Cl)CC=O	60.7 ± 0.6	30.7 ± 0.6
C[C@H]1C[C@@]1(Cl)/C=C\O	61.7 ± 0.6	15.7 ± 0.6
C[C@H]1C[C@]1(Cl)/C=C\O	62.1 ± 0.6	18.5 ± 0.6
CC[C@H]1OC=C[C@H]1Cl	66.4 ± 0.6	-1.5 ± 0.6
C=C(Cl)/C=C\OCC	68.4 ± 0.6	19.7 ± 0.6
C[C@H]1CC(Cl)=C[C@H]1O	81.7 ± 0.6	-5.0 ± 0.6

# C=NC1=NCONO1
C=NC(=O)N=C.N=O	20.8 ± 0.6	4.4 ± 2.1
C=NC(=O)/N=C\ON	49.7 ± 2.1	-34.1 ± 0.6
C=N/C(=N/C=O)ON	55.7 ± 2.1	-30.6 ± 0.6
CN=C=NCON=O	61.1 ± 0.6	-6.3 ± 0.6

# CC(C=O)CS
C/C=C/O.C=S	43.3 ± 0.5	36.1 ± 0.4
C/C=C\O.C=S	43.6 ± 0.4	35.9 ± 0.4
C[C@H]1CS[C@@H]1O	46.9 ± 0.5	4.5 ± 0.4
C[C@H]1CS[C@H]1O	47.0 ± 0.5	5.2 ± 0.4
C=CC.O=CS	65.0 ± 0.4	19.7 ± 0.4
C=C(C)C=O.S	69.7 ± 0.4	16.1 ± 0.4
C/C(=C\O)CS	75.3 ± 0.4	6.9 ± 0.4
CCCSC=O	84.1 ± 0.4	-6.5 ± 0.4
C=S.CCC=O	84.7 ± 0.5	27.4 ± 0.4
CC1COSC1	89.6 ± 0.4	11.6 ± 0.4